[1,3] hydrogen shift: 10 computed examples (gas phase, electronic energies; closed-shell steps only; ±2 kJ/mol)

barrier in kJ/mol
CCN(C)/C(O)=C/OC>>CC[NH+](C)/C([O-])=C/OC  159
O=c1ccs[nH]1>>Oc1ccsn1  176
C[C@@]1(CCS)C(=O)[C@@H]1C(N)=O>>C[C@@]1(CCS)C(=O)[C@@H]1C(=N)O  203
C=C1C(O)=CSCN1C>>C=C1C(=O)CSCN1C  249
CCC/C(=C/NC)CO>>CCCC(/C=[NH+]\C)C[O-]  253
S=C1CN2OCC2S1>>SC1=CN2OCC2S1  259
C=C(N)CCNP>>CC(=N)CCNP  276
CC(=O)[C@@H]1CC[C@H]1Br>>C=C(O)[C@@H]1CC[C@H]1Br  294
NCC1NCCPO1>>[NH3+]C[C-]1NCCPO1  298
CN[C@@](N)(S)[C@@H](C)F>>C[NH2+]C(N)(S)[C-](C)F  298